Computed reactions, easiest found (electronic energies, gas phase; products apart)

From NC(=O)/C=C/OCCl
  N=C(O)/C=C/OCCl   energy change 47 ± 2 kJ/mol   barrier 187 ± 2 kJ/mol  ([1,3] hydrogen shift)
  NC(C=C=O)OCCl   energy change 74 ± 2 kJ/mol   barrier 214 ± 2 kJ/mol  ([1,3] shift of a group)
  NC(=O)[C@@H]1CO[C@@H]1Cl   energy change 9 ± 2 kJ/mol   barrier 272 ± 9 kJ/mol
  NC(O)=C=COCCl   energy change 162 ± 2 kJ/mol   barrier 275 ± 2 kJ/mol  ([1,3] hydrogen shift)
  N/C(O)=C/[C@@H]1O[C@@H]1Cl   energy change 91 ± 2 kJ/mol   barrier 295 ± 3 kJ/mol
  C=O.NC(=O)/C=C/Cl   energy change 59 ± 2 kJ/mol   barrier 296 ± 2 kJ/mol  (loss of formaldehyde)
  C=COCCl.N=C=O   energy change 72 ± 2 kJ/mol   barrier 304 ± 2 kJ/mol  (loss of isocyanic acid)
  N.O=C=C=COCCl   energy change 180 ± 2 kJ/mol   barrier 319 ± 2 kJ/mol  (loss of ammonia)

From NC(=O)CC(=O)OP(=O)(O)O
  N/C([O-])=C/C(=O)O[P+](O)(O)O   energy change 114 ± 3 kJ/mol   barrier 122 ± 3 kJ/mol  ([1,5] hydrogen shift)
  N/C(O)=C/C(=O)OP(=O)(O)O   energy change 22 ± 3 kJ/mol   barrier 123 ± 3 kJ/mol
  NC(=O)C=C=O.O=P(O)(O)O   energy change 127 ± 3 kJ/mol   barrier 177 ± 3 kJ/mol
  N=C(O)CC(=O)OP(=O)(O)O   energy change 64 ± 3 kJ/mol   barrier 203 ± 3 kJ/mol  ([1,3] hydrogen shift)
  N/C(O)=C\C(=O)OP(=O)(O)O   energy change 35 ± 3 kJ/mol   barrier 252 ± 3 kJ/mol  ([1,3] hydrogen shift)

From C/C=C/OCN
  C=N.CCC=O   energy change 43 ± 2 kJ/mol   barrier 168 ± 2 kJ/mol
  C/C=C/O.C=N   energy change 80 ± 2 kJ/mol   barrier 226 ± 2 kJ/mol